Computed barriers and reaction energies (gas phase, no zero-point energy; products apart; closed-shell steps only)

reactant: CSS[CH2:1][CH2:2][F:3]
product: CSS[CH:1]=[CH2:2].[FH:3]
bonds: broken C1–H4, C2–F3; formed F3–H4
barrier: 62.1 ± 0.4 kcal/mol
reaction energy: 11.4 ± 0.4 kcal/mol

reactant: CS[S:2][CH2:1][CH2:3]F
product: CS[SH:2].F[CH:3]=[CH2:1]
bonds: broken C1–S2, C3–H4; formed S2–H4
barrier: 64.8 ± 0.5 kcal/mol
reaction energy: 24.5 ± 0.4 kcal/mol

reactant: C[S:3][S:2][CH2:1]CF
product: C[SH:3].FC[CH:1]=[S:2]
bonds: broken C1–H4, S2–S3; formed S3–H4
barrier: 67.7 ± 0.4 kcal/mol
reaction energy: 30.5 ± 0.4 kcal/mol

reactant: FCC[S:1][S:2][CH3:3]
product: FCC[SH:1].[S:2]=[CH2:3]
bonds: broken S1–S2, C3–H4; formed S1–H4
barrier: 71.8 ± 0.4 kcal/mol
reaction energy: 32.0 ± 0.4 kcal/mol

reactant: CSS[CH2:1][CH2:2][F:3]
product: CSS[CH:1]([CH3:2])[F:3]
bonds: broken C1–H4, C2–F3; formed C1–F3, C2–H4
barrier: 85.8 ± 0.4 kcal/mol
reaction energy: -4.1 ± 0.4 kcal/mol

reactant: FCC[S:1][S:2][CH3:3]
product: FCC[S:1][CH2:3][SH:2]
bonds: broken S1–S2, C3–H4; formed S1–C3, S2–H4
barrier: 91.9 ± 0.4 kcal/mol
reaction energy: 7.6 ± 0.4 kcal/mol

reactant: NCC[S:3][S:2][CH2:1]c1ccc(F)cc1
product: Fc1ccc([CH:1]=[S:2])cc1.NCC[SH:3]
bonds: broken C1–H4, S2–S3; formed S3–H4
barrier: 70.2 ± 0.9 kcal/mol
reaction energy: 23.2 ± 0.9 kcal/mol

reactant: NC[CH2:2][S:1]SCc1ccc(F)cc1
product: NC[CH-:2][SH+:1]SCc1ccc(F)cc1
bonds: broken C2–H3; formed S1–H3
barrier: 95.4 ± 0.9 kcal/mol
reaction energy: 49.0 ± 0.9 kcal/mol

reactant: C[C@@H:1]1[CH2:2][O:3][C@:4]1(C)N
product: C/[CH:1]=[C:4](/C)N.[CH2:2]=[O:3]
bonds: broken C1–C2, O3–C4
barrier: 40.8 ± 0.5 kcal/mol
reaction energy: 16.1 ± 0.5 kcal/mol

reactant: C[C@@H]1C[O:1][C@:2]1(C)[NH2:3]
product: CC(C[OH:1])[C:2](C)=[NH:3]
bonds: broken O1–C2, N3–H4; formed O1–H4
barrier: 43.7 ± 0.5 kcal/mol
reaction energy: -9.1 ± 0.5 kcal/mol

reactant: C[C@@H]1CO[C@:1]1([CH3:2])[NH2:3]
product: CC1CO[C:1]1=[CH2:2].[NH3:3]
bonds: broken C1–N3, C2–H4; formed N3–H4
barrier: 78.6 ± 0.5 kcal/mol
reaction energy: 22.3 ± 0.5 kcal/mol